Calculated reactions and barriers (electronic energies, gas phase; relative to separate molecules; from a machine-learned potential, ±0.8 kcal/mol)

C1C(N=[O:3])=[N:4]1.N=N/[C:1](Cl)=[CH:2]/N>>N=N[C@@:1]1(Cl)[C@H:2](N)[O:3]N=C2C[N:4]21
formed C1-N4, C2-O3
energy change -30.9 kcal/mol, activation energy 18.7 kcal/mol